Calculated reactions, lowest barriers found (gas phase, no zero-point energy; products apart; ±2 kJ/mol)

product, barrier, reaction energy (kJ/mol)

From O=C1CCC(F)(F)O1
O=C(F)CCC(=O)F	208	-3
F.O=C1CC=C(F)O1	286	+124
OC1=CCC(F)(F)O1	340	+97
O=C(O)CC=C(F)F	380	+92